Calculated reaction energies (gas phase, electronic energies; products apart; closed-shell steps only; ±3 kJ/mol)

Reactions of C#CCC(C)(CN)N(C)O
1. C#C/C=C(\C)CN.CNO; energy change +79 kJ/mol
2. C=C1CC(C)(CN)N(C)O1; energy change -115 kJ/mol
3. C/N=C(\C)CN.C=C=CO; energy change -50 kJ/mol
4. C=C(CN)N(C)O.C=C=C; energy change +105 kJ/mol